Calculated relative energies of isomers, kcal/mol (electronic energies, gas phase; best shapes found; from a machine-learned potential, ±0.6 kcal/mol)

isomer,energy
CC1=C(Cl)CCC1(C)Cl,0
C=C(CCl)/C(C)=C(/C)Cl,24
C=C(Cl)/C(C)=C(\Cl)CC,25
C/C(Cl)=C(\C)C1(Cl)CC1,32

isomer,energy
C=C(C)C(=C=O)C/C=C/Cl,0
C=CC(Cl)C(=C=O)C(=C)C,0
C=C(C)C(=C)C(Cl)C=C=O,2
C=C(C)/C(=C\Cl)CC=C=O,3
C=C(C)[C@]12C[C@H](C1=O)[C@@H]2Cl,15

isomer,energy
N=C1CCC=CO1,0
NC1=CCC=CO1,7
N=C1OC[C@H]2C[C@@H]12,8
N[C@]12CC=C[C@H]1O2,20
N[C@]12C=CC[C@H]1O2,20
N=C=CC/C=C\O,30

isomer,energy
NCC/N=C1\PCC1=O,0
NCC/N=C1/PCC1=O,0
C=C1ON(CCN)C1=P,55
NCCN1OC23C[PH]2=C13,87

isomer,energy
CCC1=CCCCC1Br,0
C=CC(Br)(CC)C(=C)C,24
C=CC(Br)(CC)C1CC1,31

isomer,energy
NS[C@H]1C[C@H](N)CO1,0
C=C(N)CC(O)SN,2
NSCC(N)CC=O,2
NC(CC=O)C[NH2+][S-],14
CC(OCC=N)SN,15
COC(CC=N)SN,18